Easiest reactions found, calculated (gas phase, electronic energies; reactants and products apart; closed-shell steps only; machine-learned potential)

FCNN=S.NSCC1CN1
- FCNNSNSCC1CN1: Ea = 42 ± 1 kcal/mol, ΔE -13 ± 1 kcal/mol  (addition)

C=C(C)C1=CCOC1=S
- C=C(C)C(=C=S)CC=O: Ea = 51 ± 1 kcal/mol, ΔE 18 ± 1 kcal/mol
- C=C(C)C(=C=S)/C=C\O: Ea = 74 ± 1 kcal/mol, ΔE 22 ± 1 kcal/mol
- S=C1OCCC1=C1CC1: Ea = 75 ± 2 kcal/mol, ΔE 22 ± 1 kcal/mol
- C=C1CSC2OCC=C12: Ea = 87 ± 1 kcal/mol, ΔE 11 ± 1 kcal/mol

CCCC(=O)C(=O)Cl
- Cl.O=C1CCCC1=O: Ea = 61 ± 1 kcal/mol, ΔE 8 ± 1 kcal/mol  (loss of hydrogen chloride)
- CC/C=C(\O)C(=O)Cl: Ea = 75 ± 1 kcal/mol, ΔE 1 ± 1 kcal/mol  ([1,3] hydrogen shift)

CSN=C=C=S.N=C1N=CCP1
- CSN=C=C1S[PH]12CC=NC2=N: Ea = 6 ± 2 kcal/mol, ΔE -13 ± 2 kcal/mol  ([2+1] cycloaddition)
- CS/N=C1\SC1P1CC=NC1=N: Ea = 14 ± 2 kcal/mol, ΔE -44 ± 2 kcal/mol
- CSN=C=CSP1CC=NC1=N: Ea = 21 ± 2 kcal/mol, ΔE -44 ± 2 kcal/mol  (addition)

CC1=CC=NC(O)C1=S
- Cc1ccnc(O)c1S: Ea = 31 ± 1 kcal/mol, ΔE -36 ± 1 kcal/mol
- CC(=C=S)/C=C\N=C\O: Ea = 35 ± 1 kcal/mol, ΔE 16 ± 1 kcal/mol  (ring opening)
- C/C(=C/C=N)C(=S)C=O: Ea = 45 ± 1 kcal/mol, ΔE 15 ± 1 kcal/mol
- CC1(O)C=CN=CC1=S: Ea = 50 ± 2 kcal/mol, ΔE 5 ± 1 kcal/mol  ([1,5] shift of a group)

C1O[C@H]2P[C@@H]12.CCCCBN
- CCCCB(N)[C@@H]1P[C@@H]1OC: Ea = 71 ± 1 kcal/mol, ΔE -44 ± 1 kcal/mol

C/C=C(/SCC)C(O)CC
- C=C.CCC(=S)C(O)CC: Ea = 45 ± 1 kcal/mol, ΔE 20 ± 1 kcal/mol  (loss of ethylene)
- C=C/C(=C/CC)SCC.O: Ea = 62 ± 1 kcal/mol, ΔE 11 ± 1 kcal/mol  (loss of water)
- C=C/C(=C\CC)SCC.O: Ea = 66 ± 1 kcal/mol, ΔE 12 ± 1 kcal/mol  (loss of water)
- CC[C@H](C)C(=S)[C@@H](O)CC: Ea = 71 ± 2 kcal/mol, ΔE -7 ± 1 kcal/mol  ([1,3] shift of a group)
- CC#CC(O)CC.CCS: Ea = 89 ± 1 kcal/mol, ΔE 35 ± 1 kcal/mol

C=C1C=[O+][C-]1C.CSCC(=O)O
- CSCC(=O)OCC1C=[O+][C-]1C: Ea = 28 ± 2 kcal/mol, ΔE -16 ± 2 kcal/mol  (addition)
- CSCC(=O)OC1(C)C=[O+][C-]1C: Ea = 43 ± 2 kcal/mol, ΔE -14 ± 2 kcal/mol  (addition)